Loss of ethanol: 5 computed examples (gas phase, electronic energies; closed-shell steps only; from a machine-learned potential, ±0.6 kcal/mol)

(barrier; kcal/mol)
- CCOC1(C)OC/C1=N\C → C=C1OC/C1=N\C.CCO: 67.2
- CCO[C@H]1N[C@]1(C)N → CC1(N)C=N1.CCO: 65.5
- CC(O)C(=O)CS → CCO.O=C1CS1: 74.5
- CCO[C@]1(Br)S[C@@H]1O → CCO.O=CS[C]Br: 66.6
- CCON(C)BC(C)CNC → C=NBC(C)CNC.CCO: 66.9